Substituent effects on [R]c1ccn[nH]1, calculated (gas phase, electronic energies; closed-shell steps only; lowest routes found; machine-learned potential)

R = trimethylsilyl: C[Si](C)(C)c1ccn[nH]1 → C[Si](C)(C)C(=N)C=C=N

| R | barrier (kcal/mol) | reaction energy (kcal/mol) |
|---|---|---|
| fluoro | 81 ± 2 | 12 ± 1 |
| phenoxy | 83 ± 2 | 14 ± 1 |
| hydroxy | 83 ± 2 | 11 ± 1 |
| trifluoromethoxy | 83 ± 2 | 15 ± 1 |
| amino | 84 ± 1 | 15 ± 1 |
| bromo | 85 ± 1 | 19 ± 1 |
| chloro | 85 ± 1 | 18 ± 1 |
| dimethylamino | 85 ± 1 | 17 ± 1 |
| methoxy | 85 ± 1 | 12 ± 1 |
| methylsulfinyl | 87 ± 1 | 20 ± 1 |
| methylthio | 87 ± 1 | 22 ± 1 |
| mercapto | 88 ± 1 | 22 ± 1 |
| acetamido | 88 ± 1 | 22 ± 1 |
| fluoromethyl | 89 ± 1 | 24 ± 1 |
| cyanomethyl | 89 ± 1 | 22 ± 1 |
| methylsulfonyl | 89 ± 1 | 23 ± 1 |
| chloromethyl | 90 ± 1 | 24 ± 1 |
| methoxymethyl | 90 ± 1 | 24 ± 1 |
| ethyl | 90 ± 1 | 24 ± 1 |
| trifluoromethyl | 90 ± 1 | 25 ± 1 |
| isopropyl | 90 ± 1 | 24 ± 1 |
| difluoromethyl | 90 ± 1 | 24 ± 1 |
| methyl | 90 ± 1 | 24 ± 1 |
| aminomethyl | 90 ± 1 | 25 ± 1 |
| cyclobutyl | 90 ± 1 | 25 ± 1 |
| hydroxymethyl | 91 ± 1 | 22 ± 1 |
| cyclopropyl | 91 ± 1 | 23 ± 1 |
| 4-fluorophenyl | 91 ± 1 | 25 ± 1 |
| H | 91 ± 1 | 26 ± 1 |
| 4-chlorophenyl | 91 ± 1 | 25 ± 1 |
| 4-methylphenyl | 91 ± 1 | 26 ± 1 |
| tert-butyl | 91 ± 1 | 26 ± 1 |
| dimethylphosphino | 92 ± 1 | 27 ± 1 |
| isopropenyl | 92 ± 1 | 27 ± 1 |
| carboxymethyl | 92 ± 1 | 25 ± 1 |
| cyano | 92 ± 1 | 26 ± 1 |
| ethynyl | 92 ± 1 | 26 ± 1 |
| trimethylsilyl | 92 ± 1 | 31 ± 1 |
| silyl | 93 ± 1 | 31 ± 1 |
| 2-hydroxyethyl | 93 ± 1 | 23 ± 1 |
| methoxycarbonyl | 94 ± 1 | 29 ± 1 |
| carboxy | 94 ± 1 | 29 ± 1 |
| formyl | 94 ± 1 | 28 ± 1 |
| acetyl | 95 ± 1 | 28 ± 1 |
| dihydroxyboryl | 96 ± 1 | 29 ± 1 |